Ring closure (ring of 4): 12 computed examples (gas phase, no zero-point energy)

barrier, reaction energy in kcal/mol
C=C=C(C=S)N=C>>C=C1CN=C1C=S  29.5 ± 0.5  -11.2 ± 0.5
O/C=C(/C=S)CCCS>>OC1SC=C1CCCS  25.4 ± 0.6  10.4 ± 0.7
C=C(C)C=C=C(N)OC>>CO/C(N)=C1/C=C(C)C1  41.5 ± 0.6  -2.5 ± 0.6
C=C(C(=O)O)C(C)=C=N>>CC1=C(C(=O)O)CC1=N  34.9 ± 0.6  -3.7 ± 0.6
C=C(S)C(=C)NC>>CNC1=C(S)CC1  40.2 ± 0.5  5.9 ± 0.5
C#CC(=C=C)/C=C/Cl>>C#CC1=CC(Cl)C1=C  32.2 ± 0.6  -6.0 ± 0.6
C=NC(=C=C(O)CC)CO>>CC/C(O)=C1\CN=C1CO  30.2 ± 0.7  -17.3 ± 0.7
C=C(O)C(=C)C(=C)O>>C=C(O)C1=C(O)CC1  37.5 ± 0.3  -0.6 ± 0.3
C=C=C=C(CCC)N=N>>C=C=C1NN=C1CCC  36.4 ± 0.7  -2.1 ± 0.6
C=C([SiH2]C)/C(C)=C(/C)CS>>C[SiH2]C1=C(C)C(C)(CS)C1  41.4 ± 0.7  1.7 ± 0.7
CC[C@](C)(S)C#C[C@@H](N)O>>CC[C@](C)(S)C1=[C-][C@H](O)[NH2+]1  54.2 ± 0.7  47.7 ± 0.7
C=C=C(C=S)N=C>>C=NC1=CSC1=C  19.1 ± 0.5  -12.1 ± 0.5